Easiest reactions found, calculated (electronic energies, gas phase; relative to separate molecules; machine-learned potential, ±0.04 eV)

# C[C@@H]1C[C@@H]1ON.N=C=C1CC1=O

| product | barrier (eV) | reaction energy (eV) |
|---|---|---|
| C[C@@H]1C[C@@H]1ONC(=O)CC=C=N | 0.83 | -2.57 |